Calculated reactions, lowest barriers found (gas phase, no zero-point energy; closed-shell steps only; ±3 kJ/mol)

reaction, barrier, reaction energy (kJ/mol)
C#CC1CO[Si](C)(C)O1 >> C[Si]1(C)OC=C=CCO1  289  +23
C#CC1CO[Si](C)(C)O1 >> C#CC(O)CO[Si](=C)C  316  +306
C#CC1CO[Si](C)(C)O1 >> C#C/C=C/O[Si](C)(C)O  333  -17
C#CC1CO[Si](C)(C)O1 >> C#CC(=C)O[Si](C)(C)O  355  -12
C#CC1CO[Si](C)(C)O1 >> C[Si]1(C)OC=C2CC2O1  369  +26